Computed barriers and reaction energies (gas phase, no zero-point energy; reactants and products apart; closed-shell steps only)

reactant: C=C(Cl)/N=[CH:2]\N.ClC=[C:1]=C1CN1
product: C=C(Cl)[N-][CH:2](N)/[C:1](=C/Cl)C1=[NH+]C1
bonds: formed C1–C2
reaction energy: +62 ± 9 kJ/mol
barrier: 128 ± 9 kJ/mol

reactant: Cl[CH:1]=[C:2]=C1CN1.N/[CH:4]=N\C(Cl)=[CH2:3]
product: N[C@H:4]1N=C(Cl)[CH2:3][C@H:1](Cl)/[C:2]1=C1\CN1
bonds: formed C1–C3, C2–C4
reaction energy: -231 ± 4 kJ/mol
barrier: 132 ± 4 kJ/mol

reactant: C#CC1=C[CH2:1]C[CH:2]1[S:3]Cl
product: C#CC1=[CH:2]C[CH:1]=C1.Cl[SH:3]
bonds: broken C1–H4, C2–S3; formed S3–H4
reaction energy: +99 ± 3 kJ/mol
barrier: 191 ± 3 kJ/mol

reactant: C#CC1=CCC[CH:1]1[S:2][Cl:3]
product: C#CC1=CCC[C:1]1=[S:2].[ClH:3]
bonds: broken C1–H4, S2–Cl3; formed Cl3–H4
reaction energy: +25 ± 3 kJ/mol
barrier: 243 ± 3 kJ/mol

reactant: ClSC1C(C#[CH:1])=[CH:2]C[CH2:3]1
product: ClS[C@H]1C(=C=[CH2:1])[C@@H:2]2C[C@H:3]12
bonds: broken C3–H4; formed C1–H4, C2–C3
reaction energy: +131 ± 3 kJ/mol
barrier: 436 ± 3 kJ/mol

reactant: C/C=C/OC[C:1](C)([NH2:2])[O:3]CN
product: C/C=C/OC[C:1](C)=[NH:2].NC[OH:3]
bonds: broken C1–O3, N2–H4; formed O3–H4
reaction energy: +57 ± 3 kJ/mol
barrier: 233 ± 3 kJ/mol

reactant: C/C=C/OCC(C)(N)[O:1][CH2:2][NH2:3]
product: C/C=C/OCC(C)(N)[OH:1].[CH2:2]=[NH:3]
bonds: broken O1–C2, N3–H4; formed O1–H4
reaction energy: +60 ± 3 kJ/mol
barrier: 255 ± 3 kJ/mol

reactant: CC(CO/[CH:2]=[CH:1]/C)(OCN)[NH2:3]
product: C[C@@]1(OCN)CO[CH2:2][C@@H:1](C)[NH:3]1
bonds: broken N3–H4; formed C1–N3, C2–H4
reaction energy: -48 ± 3 kJ/mol
barrier: 345 ± 3 kJ/mol

reactant: CC(N)(C[O:3]/[CH:2]=[CH:1]/C)OCN
product: CC(N)(C[OH:3])OCN.C[C:1]#[CH:2]
bonds: broken C1–H4, C2–O3; formed O3–H4
reaction energy: +124 ± 3 kJ/mol
barrier: 357 ± 3 kJ/mol

reactant: C/C=C/OC[C:1](OCN)([CH3:2])[NH2:3]
product: C/C=C/OC[C:1](OCN)=[NH:3].[CH4:2]
bonds: broken C1–C2, N3–H4; formed C2–H4
reaction energy: +47 ± 3 kJ/mol
barrier: 377 ± 9 kJ/mol

reactant: NC1=C=C=C[CH2:1][S:2]1
product: NC(C#CC=[CH2:1])=[S:2]
bonds: broken C1–S2
reaction energy: -161 ± 2 kJ/mol
barrier: 15 ± 2 kJ/mol

reactant: N[C:1]1=C=C=[CH:2][CH2:3][S:4]1
product: N[C:1]#CC#[CH:2].[CH2:3]=[S:4]
bonds: broken C1–S4, C2–C3
reaction energy: +87 ± 2 kJ/mol
barrier: 143 ± 2 kJ/mol

reactant: C1=CCSC([NH2:1])=[C:2]=1
product: C1=CCSC(=[NH:1])[CH:2]=1
bonds: broken N1–H3; formed C2–H3
reaction energy: -102 ± 2 kJ/mol
barrier: 165 ± 2 kJ/mol

reactant: N[C:1]1=C=C=C[CH2:2]S1
product: N[CH:1]1C#CC=[CH:2]S1
bonds: broken C2–H3; formed C1–H3
reaction energy: -33 ± 2 kJ/mol
barrier: 207 ± 2 kJ/mol

reactant: C1=C=[CH:2]CSC=1[NH2:1]
product: C1#C[CH2:2]CSC1=[NH:1]
bonds: broken N1–H3; formed C2–H3
reaction energy: -62 ± 2 kJ/mol
barrier: 235 ± 2 kJ/mol

reactant: N[C:1]1=C=C=[CH:2]C[S:3]1
product: N[C:1]#CC#[C:2]C[SH:3]
bonds: broken C1–S3, C2–H4; formed S3–H4
reaction energy: -34 ± 2 kJ/mol
barrier: 321 ± 2 kJ/mol

reactant: CC1CN[CH:2]=C(C(N)=[CH2:1])N1C
product: C[C@H]1CN[C@@H:2]2C(=C(N)[CH2:1]2)N1C
bonds: formed C1–C2
reaction energy: +70 ± 3 kJ/mol
barrier: 174 ± 3 kJ/mol

reactant: C=C(C1=[CH:2]NCC(C)N1C)[NH2:1]
product: C=C(C1=[N+](C)C(C)CN[CH2:2]1)[NH-:1]
bonds: broken N1–H3; formed C2–H3
reaction energy: +165 ± 3 kJ/mol
barrier: 224 ± 3 kJ/mol

reactant: CC(=C=O)[C:3](C)([S:2]C=[CH2:1])[OH:4]
product: C([CH3:1])=[S:2].CC(=C=O)[C:3](C)=[O:4]
bonds: broken S2–C3, O4–H5; formed C1–H5
reaction energy: 0 ± 3 kJ/mol
barrier: 117 ± 3 kJ/mol

reactant: C=C[S:1][C:2](C)(C(C)=C=O)[OH:3]
product: C=C[SH:1].CC(=C=O)[C:2](C)=[O:3]
bonds: broken S1–C2, O3–H4; formed S1–H4
reaction energy: +11 ± 3 kJ/mol
barrier: 150 ± 3 kJ/mol

reactant: C=[CH:1][S:2][C:3](C)(O)C(C)=[C:4]=O
product: C/C(=[C:3](/C)O)[CH:4]=O.C=[C:1]=[S:2]
bonds: broken C1–H5, S2–C3; formed C4–H5
reaction energy: +50 ± 3 kJ/mol
barrier: 183 ± 3 kJ/mol

reactant: CC(=C=O)[C:3](O)([S:2]C=[CH2:1])[CH3:4]
product: C([CH3:1])=[S:2].CC(=C=O)[C:3](O)=[CH2:4]
bonds: broken S2–C3, C4–H5; formed C1–H5
reaction energy: +65 ± 3 kJ/mol
barrier: 185 ± 3 kJ/mol

reactant: CC(O)(S[CH:2]=[CH2:1])C([CH3:3])=[C:4]=O
product: C[C@@]1(O)S[C@H:2]([CH3:1])[C:4](=O)C1=[CH2:3]
bonds: broken C3–H5; formed C1–H5, C2–C4
reaction energy: -114 ± 3 kJ/mol
barrier: 191 ± 3 kJ/mol

reactant: C=CS[C:1](C)([OH:2])[C:3](C)=C=[O:4]
product: C=CS[C:1](C)=[O:2].C[C:3]#C[OH:4]
bonds: broken C1–C3, O2–H5; formed O4–H5
reaction energy: +139 ± 3 kJ/mol
barrier: 210 ± 3 kJ/mol

reactant: CCCC(C)(CO)O[CH2:1]C=[O:2]
product: CCCC(C)(CO)O/[CH:1]=C/[OH:2]
bonds: broken C1–H3; formed O2–H3
reaction energy: +38 ± 2 kJ/mol
barrier: 300 ± 2 kJ/mol

reactant: CCC[C:1](C)(CO)[O:2][CH2:3]C=O
product: CCC[CH:1](C)CO.O=C[CH:3]=[O:2]
bonds: broken C1–O2, C3–H4; formed C1–H4
reaction energy: +52 ± 2 kJ/mol
barrier: 379 ± 9 kJ/mol

reactant: CCC[C:1](C)(OCC=O)[CH2:2][OH:3]
product: CCC[CH:1](C)OCC=O.[CH2:2]=[O:3]
bonds: broken C1–C2, O3–H4; formed C1–H4
reaction energy: +86 ± 2 kJ/mol
barrier: 407 ± 2 kJ/mol

reactant: CC1=CC[NH:1][O:2][CH2:3]1
product: C/C(=C/C[NH2:1])[CH:3]=[O:2]
bonds: broken N1–O2, C3–H4; formed N1–H4
reaction energy: -130 ± 2 kJ/mol
barrier: 253 ± 9 kJ/mol

reactant: CC1=C[CH2:1][NH:2][O:3]C1
product: C/C(=C/[CH:1]=[NH:2])C[OH:3]
bonds: broken C1–H4, N2–O3; formed O3–H4
reaction energy: -123 ± 2 kJ/mol
barrier: 281 ± 2 kJ/mol

reactant: C=N[C@@H:1](C)[C@@:2](C)(C=C=S)[Cl:3]
product: C=N/[C:1](C)=[C:2](/C)C=C=S.[ClH:3]
bonds: broken C1–H4, C2–Cl3; formed Cl3–H4
reaction energy: +47 ± 3 kJ/mol
barrier: 160 ± 3 kJ/mol

reactant: C=N[C@@H](C)[C@:1](C)([Cl:2])[CH:3]=C=S
product: C=NC(C)[C:1](C)=[C:3]=C=S.[ClH:2]
bonds: broken C1–Cl2, C3–H4; formed Cl2–H4
reaction energy: +106 ± 3 kJ/mol
barrier: 184 ± 3 kJ/mol

reactant: C=N[C@@H:1](C)[C@](C)(Cl)[CH:2]=[C:3]=S
product: C=N[C@@:1]1(C)[C@](C)(Cl)[C@@H:2]1[CH:3]=S
bonds: broken C1–H4; formed C1–C2, C3–H4
reaction energy: +23 ± 3 kJ/mol
barrier: 185 ± 9 kJ/mol

reactant: C=N[C@@H](C)[C@](C)(Cl)[CH:1]=C=[S:2]
product: C=N[C@@H](C)[C@](C)(Cl)[C:1]#C[SH:2]
bonds: broken C1–H3; formed S2–H3
reaction energy: +66 ± 3 kJ/mol
barrier: 261 ± 3 kJ/mol

reactant: C[C@H:2](N=[CH2:1])[C@:3](Cl)(C=C=S)[CH3:4]
product: C/[CH:2]=N\[CH3:1].S=C=C[C:3](Cl)=[CH2:4]
bonds: broken C2–C3, C4–H5; formed C1–H5
reaction energy: +107 ± 3 kJ/mol
barrier: 263 ± 3 kJ/mol

reactant: C=N[C@@H:1](C)[C@:2](C)(Cl)[CH:3]=C=[S:4]
product: C(#[CH:3])[SH:4].C=N/[C:1](C)=[C:2](\C)Cl
bonds: broken C1–H5, C2–C3; formed S4–H5
reaction energy: +165 ± 3 kJ/mol
barrier: 265 ± 3 kJ/mol

reactant: C[C@H]1[C@@H](Br)[C@@:2]1([O:1]C)[NH2:3]
product: C[C@H]1[C@@H](Br)[C:2]1=[NH:3].C[OH:1]
bonds: broken O1–C2, N3–H4; formed O1–H4
reaction energy: +121 ± 2 kJ/mol
barrier: 267 ± 2 kJ/mol

reactant: C1O[CH:1]2NN12.CN1[CH:2](N)[N:3]1C
product: CN([C@@H:2](N)[C@@:1]12NN1CO2)[NH:3]C
bonds: broken C1–H4, C2–N3; formed C1–C2, H4–N3
reaction energy: -113 ± 3 kJ/mol
barrier: 222 ± 3 kJ/mol

reactant: C1C[C@]2(C([CH3:1])=[O:2])CS[C@H]1S2
product: C1C[C@]2(C(=[CH2:1])[OH:2])CS[C@H]1S2
bonds: broken C1–H3; formed O2–H3
reaction energy: +46 ± 3 kJ/mol
barrier: 294 ± 3 kJ/mol

reactant: CC(=O)[C@]12C[CH2:1][C@H:2](S1)[S:3]C2
product: CC(=O)[C@]12C[C@H:1]([CH2:2]S1)[S:3]C2
bonds: broken C1–H4, C2–S3; formed C1–S3, C2–H4
reaction energy: -9 ± 3 kJ/mol
barrier: 352 ± 3 kJ/mol

reactant: O=[C:2]([CH3:1])[C@@:3]12CC[C@@H](SC1)[S:4]2
product: O=[C:2]1[C@:3]2([CH3:1])CC[C@@H](SC2)[S:4]1
bonds: broken C1–C2, C3–S4; formed C1–C3, C2–S4
reaction energy: -37 ± 3 kJ/mol
barrier: 385 ± 3 kJ/mol